Easiest reactions found, calculated (gas phase, electronic energies; products apart)

reaction, barrier, reaction energy (kJ/mol)
C=C1N(F)CC[Si]1(C)O -> C=C=NCC[Si](C)(O)F | 138 ± 3 | -304 ± 3
C=C1N(F)CC[Si]1(C)O -> C[Si]1(O)CCN=C1CF | 168 ± 3 | -180 ± 3
C=C1N(F)CC[Si]1(C)O -> C=C1N=CC[Si]1(C)O.F | 180 ± 3 | -148 ± 3
C=CC/C(=N/O)C(F)(F)F -> C=CCC(N=O)=C(F)F.F | 227 ± 3 | 156 ± 3
C=CC/C(=N/O)C(F)(F)F -> C=CC/C(=[NH+]/[O-])C(F)(F)F | 244 ± 3 | 48 ± 3
C=CC/C(=N/O)C(F)(F)F -> C=C/C=C(/NO)C(F)(F)F | 267 ± 3 | 27 ± 3
C=CC/C(=N/O)C(F)(F)F -> C[C@@H]1C[C@@]1(N=O)C(F)(F)F | 270 ± 3 | 56 ± 3
C=CC/C(=N/O)C(F)(F)F -> C=C[C@@H]1[C@@H](C(F)(F)F)N1O | 276 ± 3 | 69 ± 3
C=CC/C(=N/O)C(F)(F)F -> C[C@@H]1C[C@]1(N=O)C(F)(F)F | 296 ± 3 | 55 ± 3
C=CC/C(=N/O)C(F)(F)F -> C=CCC#N.OC(F)(F)F | 366 ± 9 | -152 ± 3
C/C(=C/C=C=O)C(C)Cl -> C/C=C(C)\C=C/C(=O)Cl | 115 ± 3 | -24 ± 3
C/C(=C/C=C=O)C(C)Cl -> C[C@@H](Cl)[C@@]1(C)C=CC1=O | 144 ± 3 | 9 ± 3
C/C(=C/C=C=O)C(C)Cl -> C/C(Cl)=C(C)/C=C\C=O | 157 ± 3 | 10 ± 3
C/C(=C/C=C=O)C(C)Cl -> C[C@@]1(/C=C\C=O)C[C@@H]1Cl | 264 ± 9 | 56 ± 3
C/C(=C/C=C=O)C(C)Cl -> CC1=CCC(=O)CC1Cl | 273 ± 3 | -92 ± 3
C/C(=C/C=C=O)C(C)Cl -> CC(=O)/C=C\C(C)=C/Cl | 291 ± 3 | -2 ± 3
C/C(=C/C=C=O)C(C)Cl -> CC1=CC=C(O)C1(C)Cl | 317 ± 3 | -45 ± 3